[1,3] hydrogen shift, calculated reaction energy and barrier (electronic energies, gas phase; closed-shell steps only; from a machine-learned potential, ±0.6 kcal/mol)

reaction energy, barrier in kcal/mol
C[C@@](O)(Cl)[C@](C)(N)[C@@H](N)S | C[C@@](O)(Cl)[C@](C)(N)[C@@H]([NH3+])[S-] | +16 | 30
NC(S)CCF | [NH3+]C([S-])CCF | +18 | 33
NC(N)(F)COC(=O)S | NC(N)(F)COC(O)=S | +8 | 36
SC1=CCC=CN1 | [S-]C1=CCC=C[NH2+]1 | +24 | 39
O=C1CN=C(O)C1=O | O=C1CNC(=O)C1=O | -7 | 43
CCN(C)/N=C/N | CCN(C)NC=N | +4 | 49
C[C@@]1(Cl)N=C(N)C[C@@H]1CN | C[C@@]1(Cl)NC(=N)C[C@@H]1CN | +1 | 52
C=C(S)[C@@H]1[C@H](C)N1C | CC(=S)[C@@H]1[C@H](C)N1C | -4 | 55
C[C@@H]([SiH3])C(=O)[Si@H](N)C=N | CC([SiH3])/C(O)=[Si](\N)C=N | +27 | 58
C#CC(=S)C(O)CC | C#C/C(S)=C(\O)CC | -5 | 62
C/C(N)=C(/[SiH3])P | CC(N)C([SiH3])=P | +8 | 64
C=C1CC(C)(Cl)CN1 | CC1=NCC(C)(Cl)C1 | -9 | 64
CCC(=O)O/C=C/N | CCC(=O)OCC=N | -3 | 65
C=C(C)C(=C)CC=N | C=C(C)C(=C)/C=C/N | 0 | 65
CC(=O)[C@@]12CC[C@@H](C1)[C@@H]2F | C=C(O)[C@@]12CC[C@@H](C1)[C@@H]2F | +11 | 69
CC(=O)BN(C)CCO | C=C(O)BN(C)CCO | +7 | 69
C/C(N)=C(\C)C(O)=C=C=O | CC(=N)C(C)C(O)=C=C=O | +6 | 70
CC(Cl)/C(Cl)=C/O | C[C@@H](Cl)[C@@H](Cl)C=O | -3 | 70
CC1=C=C(C)CC(=O)C1 | CC1=CC(=O)CC(C)=C1 | -46 | 70
BCC(O)C(C)=O | BCC(O)C(=C)O | +13 | 71
CN1CC(C(=O)S)CO1 | CN1C/C(=C(\O)S)CO1 | +16 | 71
CC1=C(F)CC(=N)C1 | CC1=C(F)C=C(N)C1 | +1 | 72
N=C1CCCC1N | NC1=CCCC1N | +2 | 77
C/C=C1\OC(=O)CC1C | C/C=C1\OC(O)=CC1C | +24 | 81
CC(=O)C(=N)CF | CC(=O)/C(N)=C\F | +4 | 91